Calculated reaction energies (electronic energies, gas phase; relative to separate molecules; products apart, ions in contact; closed-shell steps only; machine-learned potential)

{"reactant": "Br[C@@H]1[C@@H]2C=C[C@H]12.C[C@]12B[C@H]1O2", "reactions_kcal_mol": [{"product": "C[C@@]12O[C@@H]1B[C@H]1[C@H]3[C@@H](Br)[C@H]3[C@H]12", "reaction_energy": -77, "error": 1}]}

---

{"reactant": "C=C(C)P(N=C=O)C(P)Br", "reactions_kcal_mol": [{"product": "CC(C)=PN=C=O.P=CBr", "reaction_energy": 24, "error": 1}, {"product": "Br.C=C(C)P(C=P)N=C=O", "reaction_energy": 17, "error": 1, "type": "loss of hydrogen bromide"}, {"product": "C=C(C)/P=N/C=O.P=CBr", "reaction_energy": 54, "error": 1}, {"product": "C=C(C)P1N=C(O)PC1Br", "reaction_energy": 3, "error": 1}, {"product": "C[C@H]1CP[C@H](Br)P1N=C=O", "reaction_energy": -23, "error": 1}, {"product": "C=C(C)/P=C(/P)Br.N=C=O", "reaction_energy": 34, "error": 1, "type": "loss of isocyanic acid"}, {"product": "CC1(C)PC(Br)P1N=C=O", "reaction_energy": -11, "error": 1}, {"product": "Cc1cc(O)np1C(P)Br", "reaction_energy": -4, "error": 1}]}

---

{"reactant": "C=CC(=C)C(O)=C=O", "reactions_kcal_mol": [{"product": "C=C1[C@H]2CC(=O)[C@@]12O", "reaction_energy": 10, "error": 1}, {"product": "CC1=CCC(=O)C1=O", "reaction_energy": -42, "error": 1}, {"product": "O=C=C(O)C1=CCC1", "reaction_energy": 8, "error": 1, "type": "ring closure (ring of 4)"}, {"product": "C=C=CCOC#CO", "reaction_energy": 59, "error": 1, "type": "[3,3] sigmatropic shift"}]}

---

{"reactant": "C[Si-]1CSC=[NH+]1.N=C/C=C/F", "reactions_kcal_mol": [{"product": "C[Si]1=[NH+][C@H]([C@H](F)/C=C\\[NH-])SC1", "reaction_energy": 0, "error": 2, "type": "addition"}, {"product": "C=[Si]1CS[C@H]([C@@H](F)/C=C\\N)N1", "reaction_energy": -25, "error": 1, "type": "addition"}]}

---

{"reactant": "N#CN(S)C#N.S=C1CC=C1S", "reactions_kcal_mol": [{"product": "N#CN([S-])C#N.S=C1CCC1=[SH+]", "reaction_energy": 20, "error": 2, "type": "hydrogen transfer between molecules"}, {"product": "N#CN(S)C1=NC2CC(=C2S)S1", "reaction_energy": 3, "error": 1, "type": "[4+2] cycloaddition"}, {"product": "N#CN(S)/C=N/C1(S)C=CC1=S", "reaction_energy": -18, "error": 1, "type": "addition"}]}

---

{"reactant": "C/N=N/[SiH](C)C/N=N\\CN", "reactions_kcal_mol": [{"product": "C=N[N-][SiH](C)C/[NH+]=N\\CN", "reaction_energy": 30, "error": 1, "type": "[1,6] hydrogen shift"}, {"product": "C/N=N/[SiH](C)CN=N.C=N", "reaction_energy": 17, "error": 1}, {"product": "C=NN[SiH](C)C/N=N\\CN", "reaction_energy": -8, "error": 1, "type": "[1,3] hydrogen shift"}]}

---

{"reactant": "C[BH-](C)[NH+](C[Si](C)(C)Cl)C(C)=O", "reactions_kcal_mol": [{"product": "CB(C)NC[Si](C)(C)Cl.CC=O", "reaction_energy": -10, "error": 1, "type": "loss of acetaldehyde"}, {"product": "CB(C)NC(C)=O.C[Si](C)(C)Cl", "reaction_energy": -32, "error": 1}]}

---

{"reactant": "C=C([C@H](C)NC)[C@H](F)NC", "reactions_kcal_mol": [{"product": "C=C(/C=N/C)C(C)NC.F", "reaction_energy": 9, "error": 1, "type": "loss of hydrogen fluoride"}, {"product": "C/C=C(/C)C(F)NC.C=N", "reaction_energy": 16, "error": 1}]}

---

{"reactant": "C=C(N)CCCCS", "reactions_kcal_mol": [{"product": "CC(=N)CCCCS", "reaction_energy": -3, "error": 1, "type": "[1,3] hydrogen shift"}, {"product": "NC1CCCCSC1", "reaction_energy": -10, "error": 1}, {"product": "C=CCCC(=C)N.S", "reaction_energy": 21, "error": 1, "type": "loss of hydrogen sulfide"}, {"product": "[CH-]=C([NH3+])CCCCS", "reaction_energy": 71, "error": 1, "type": "[1,3] hydrogen shift"}, {"product": "C=C([NH3+])[CH-]CCCS", "reaction_energy": 62, "error": 1, "type": "[1,3] hydrogen shift"}, {"product": "C=C=N.CCCCS", "reaction_energy": 29, "error": 1}]}

---

{"reactant": "CCP(C)C(N)(Br)OCO", "reactions_kcal_mol": [{"product": "CCP(C)C(=[NH2+])OCO.[Br-]", "reaction_energy": 0, "error": 1, "type": "dissociation"}, {"product": "C=O.CCP(C)C(N)(O)Br", "reaction_energy": 16, "error": 1, "type": "loss of formaldehyde"}, {"product": "CCP(C)C(=N)Br.OCO", "reaction_energy": 14, "error": 1}, {"product": "CCP(C)(N)=C(Br)OCO", "reaction_energy": 23, "error": 1, "type": "[1,2] shift of a group"}]}

---

{"reactant": "S=c1ncccs1", "reactions_kcal_mol": [{"product": "S=C=N/C=C\\C=S", "reaction_energy": 7, "error": 1, "type": "ring opening"}, {"product": "C1=CC2N=C(S1)S2", "reaction_energy": 62, "error": 1, "type": "ring closure (ring of 4)"}]}

---

{"reactant": "CC#CC(C)C1=CC1", "reactions_kcal_mol": [{"product": "C=C=C1C(C)C12CC2", "reaction_energy": -1, "error": 1}, {"product": "C=C/C=C(/C)C#CC", "reaction_energy": -40, "error": 1}]}